Calculated relative energies of isomers, eV (gas phase, electronic energies; best shapes found; ±0.02 eV)

C[C@@H]1CN=C[C@@H]1O < C=CCC(O)C=N < C=CC/N=C/CO < C=CCN/C=C/O < C=C[CH-]/[NH+]=C\CO
0.00, 0.51, 0.81, 1.09, 1.93